Easiest reactions found, calculated (gas phase, electronic energies; products apart; ±0.5 kcal/mol)

**C#CN(C=O)NC**
* C=C=NC=O.C=N, Ea = 41.9 kcal/mol, reaction energy -8.3 kcal/mol
* C#C/N=C/O.C=N, Ea = 54.1 kcal/mol, reaction energy 3.5 kcal/mol
* C#C/N=C\O.C=N, Ea = 58.9 kcal/mol, reaction energy 2.5 kcal/mol
* C[NH+]1C=[C-]N1C=O, Ea = 61.6 kcal/mol, reaction energy 55.5 kcal/mol  (ring closure (ring of 4))